Calculated reactions, lowest barriers found (gas phase, no zero-point energy; products apart; ±0.6 kcal/mol)

reaction, barrier, reaction energy (kcal/mol)
CN1OS[C@H]2O[C@H]2O1>>CN=O.O=[S+]/C=C/[O-]  24.2  -18.7
CN1OS[C@H]2O[C@H]2O1>>CN1OSC(C=O)O1  43.7  -14.2
CN1OS[C@H]2O[C@H]2O1>>C=NOS[C@H]1O[C@H]1O  45.8  -25.9